Dissociation, calculated barrier (electronic energies, gas phase; closed-shell steps only; from a machine-learned potential)

(barrier; kcal/mol)
- NNC(P)Br → N/[NH+]=C/P.[Br-]: 17.4 ± 0.4
- CCNC(Cl)(Cl)NN → CCN/C(Cl)=[NH+]/N.[Cl-]: 11.1 ± 0.6
- CCCN(N)CN → C=[NH2+].CCC[N-]N: 63.8 ± 2.1
- C[C@H]1N[C@](N)(Br)[C@@H](C)O1 → C[C@H]1NC(=[NH2+])[C@@H](C)O1.[Br-]: 0.7 ± 0.7
- O=C(F)O[C@]12C[C@H](CN1)NO2 → C1[NH+]=C2CC1NO2.O=C([O-])F: 77.9 ± 0.8
- CS(=O)(=O)CC(=N)[O-] → C=S(C)(=O)[O-].N=C=O: 38.6 ± 0.6